Calculated barriers (electronic energies, gas phase; relative to separate molecules; closed-shell steps only)

Reactions of CCC(Cl)/C(Cl)=N/C#CN

| product | barrier (kJ/mol) |
|---|---|
| C/C=C/C(Cl)=N/C#CN.Cl | 230 ± 3 |
| CCC(Cl)/C(Cl)=N/[C]C=N | 308 ± 3 |
| CCC(Cl)/C(Cl)=N\[C]C=N | 312 ± 3 |
| C[C@H]1[C@@H](Cl)[C@]1(Cl)N=C=CN | 333 ± 3 |

* * *

Reactions of C=CC(C#CO)(NBr)C(=C)Cl

| product | barrier (kJ/mol) |
|---|---|
| C=C(Cl)[C@]1(NBr)C(=C=O)[C@H]1C | 149 ± 3 |
| C=C[C@]1(NBr)C(=C=O)[C@@]1(C)Cl | 163 ± 3 |
| C=C[C@]1(NBr)C(=C=O)[C@]1(C)Cl | 176 ± 3 |
| C=C[C@]1(NBr)C2=C(O)C[C@]21Cl | 228 ± 3 |
| C=CC(C=C=O)(NBr)C(=C)Cl | 244 ± 3 |
| C=C[C@]1(C#CO)N(Br)[C@]1(C)Cl | 278 ± 3 |
| C#C.C=C(Cl)C(=C=CO)NBr | 283 ± 3 |
| C=CC1(C(=C)Cl)/C(=C\O)N1Br | 308 ± 9 |

* * *

Reactions of C/N=C1\CN=N1.C=C/C(O)=C\O

| product | barrier (kJ/mol) |
|---|---|
| C/N=C1\CN2CC=C(O)C(O)N12 | 55 ± 4 |

* * *

Reactions of SC1=CC=NCC1

| product | barrier (kJ/mol) |
|---|---|
| C=N/C=C\C(=C)S | 179 ± 2 |
| SC1C=CN=CC1 | 194 ± 2 |
| SC1=CCNC=C1 | 208 ± 2 |
| S=C1CC=NCC1 | 232 ± 2 |
| SC1=CC=[NH+][CH-]C1 | 270 ± 2 |
| S=C1C=CNCC1 | 271 ± 2 |
| S[C@]12CC=N[C@H]1C2 | 281 ± 2 |

* * *

Reactions of C[C@H]1OC(Cl)(Cl)[C@@]1(F)Br

| product | barrier (kJ/mol) |
|---|---|
| C/C=C(/F)Br.O=C(Cl)Cl | 245 ± 3 |
| C[C@@H](Cl)[C@](F)(Br)C(=O)Cl | 251 ± 3 |
| C=CC(F)(Br)C(O)(Cl)Cl | 258 ± 3 |
| CC=O.FC(Br)=C(Cl)Cl | 280 ± 9 |
| C[C@H]1O[C@@]1(F)C(Cl)(Cl)Br | 291 ± 3 |
| CC1=C(Br)C(Cl)(Cl)O1.F | 330 ± 3 |
| C=COC(Cl)(Cl)C(F)Br | 384 ± 3 |

* * *

Reactions of CC(=O)N(C)/N=C\N

| product | barrier (kJ/mol) |
|---|---|
| C/C(O)=[N+](/C)[N-]C=N | 186 ± 3 |
| CC(=O)N(C)N[C]N | 303 ± 2 |
| C=C=O.CN/N=C\N | 303 ± 2 |
| C/N=N/C=N.CC=O | 316 ± 3 |

* * *

Reactions of NC(O)(O)CF.O=C(Cl)SC=S

| product | barrier (kJ/mol) |
|---|---|
| Cl.NC(O)(CF)OC(=O)SC=S | 146 ± 4 |
| OC(O)(CF)NC(O)(Cl)SC=S | 158 ± 4 |

* * *

Reactions of S/C=C1/CCCN1

| product | barrier (kJ/mol) |
|---|---|
| [S-]CC1=[NH+]CCC1 | 151 ± 2 |
| S=CC1=NCCC1.[H][H] | 247 ± 2 |
| C=CCC(=N)CS | 317 ± 9 |